[1,3] hydrogen shift, calculated barrier and reaction energy (gas phase, electronic energies; closed-shell steps only)

barrier, reaction energy in kcal/mol
- CC1=CC(N(C)CS)C1 → CC1=CC([NH+](C)C[S-])C1: 28.9 ± 0.6, 17.7 ± 0.6
- O=C1NCN2C=C[SiH]1C2=O → O=C1N2C=C[SiH]1C(O)=NC2: 42.0 ± 0.8, 7.9 ± 0.7
- CC(C)(C)CC[N+](C)(C)[O-] → CC(C)(C)C[CH-][N+](C)(C)O: 44.8 ± 0.7, 39.8 ± 0.7
- CC(C)CC[N+](C)(C)[O-] → CC(C)C[CH-][N+](C)(C)O: 45.0 ± 0.6, 40.0 ± 0.6
- C[N+](C)([O-])CCCl → C[N+](C)(O)[CH-]CCl: 45.6 ± 0.5, 40.0 ± 0.5
- CC(O)C(=S)[SiH2]F → CC(O)/C(S)=[SiH]\F: 54.5 ± 0.5, 24.2 ± 0.5
- CN=O → C=NO: 61.8 ± 0.2, -12.9 ± 0.2
- CCN(C)[SiH](C)C → [CH2-][SiH](C)[NH+](C)CC: 62.0 ± 0.5, 49.6 ± 0.5
- C=C(N)C(CN)CCOC → COCCC(CN)C(C)=N: 63.4 ± 0.7, -3.7 ± 0.7
- CC(CN)CC(O)O → C[C-](C[NH3+])CC(O)O: 68.0 ± 0.6, 57.4 ± 0.6
- C#CC(C)C(=O)Cl → C#C/C(C)=C(/O)Cl: 73.8 ± 0.5, 12.5 ± 0.5
- C=C(O)C(ON)C(=O)O → C=C(O)C(ON)=C(O)O: 74.9 ± 0.7, 16.2 ± 0.6
- C=C(CCS)N(C)S → C=C([CH-]CS)[NH+](C)S: 76.2 ± 0.6, 60.4 ± 0.6
- CC(=O)[SH+]CB(O)O → C=C(O)[SH+]CB(O)O: 81.2 ± 0.6, 12.2 ± 0.6
- CC=C=C=C(C)CCBr → CC#C/C=C(\C)CCBr: 85.9 ± 0.6, -10.9 ± 0.6